Computed reactant, transition state and product (gas phase, electronic energies; from a machine-learned potential, ±1.3 kcal/mol)

C[C@@H]1PC[C@@]1(C)O → C/C=C(\C)O.C=P (retro-[2+2] cycloaddition)

18
reactant, positions in Å
C 1.47 0.32 -1.29
C 0.20 0.83 -0.61
P 0.62 1.74 0.99
C 0.03 0.05 1.55
C -0.62 -0.23 0.17
C -0.56 -1.65 -0.32
O -2.00 0.12 0.18
H 2.12 -0.19 -0.58
H 1.23 -0.38 -2.09
H 2.03 1.14 -1.71
H -0.41 1.38 -1.32
H -0.63 2.39 1.14
H 0.89 -0.59 1.73
H -0.65 -0.02 2.40
H 0.46 -2.03 -0.32
H -1.16 -2.28 0.34
H -0.97 -1.72 -1.33
H -2.08 1.02 0.50

18
transition state, 60.3 kcal/mol above the reactant
C 1.01 -0.19 -1.83
C -0.13 0.47 -1.13
P 0.13 1.98 2.14
C 0.43 0.40 1.41
C -0.71 -0.07 0.05
C -0.73 -1.58 0.16
O -1.97 0.43 0.40
H 1.84 -0.38 -1.14
H 0.72 -1.15 -2.25
H 1.38 0.44 -2.63
H -0.36 1.50 -1.36
H 0.89 2.75 1.23
H 1.41 0.23 0.98
H 0.17 -0.39 2.11
H 0.27 -2.00 0.06
H -1.15 -1.87 1.12
H -1.36 -2.00 -0.63
H -1.86 1.32 0.76

18
product, +25.5 kcal/mol relative to the reactant
C 1.16 -0.48 -1.94
C 0.10 0.12 -1.07
P 0.08 2.87 2.73
C 0.59 1.36 2.23
C -0.88 -0.54 -0.44
C -1.14 -2.01 -0.44
O -1.82 0.10 0.33
H 2.16 -0.25 -1.55
H 1.07 -1.56 -2.01
H 1.11 -0.07 -2.95
H 0.12 1.20 -0.95
H 1.20 3.60 2.28
H 1.53 1.16 1.73
H -0.04 0.50 2.40
H -0.40 -2.55 -1.02
H -1.14 -2.38 0.58
H -2.13 -2.21 -0.86
H -1.61 1.03 0.36

Changing bonds at start, saddle and product (Å; atoms numbered as listed): C2-P3 1.89, 3.61, 4.69; C4-C5 1.54, 1.84, 3.59


C[C@@]1(CO)C[C@H]1ON → C[C@@]1(CO)C[C@H]1[NH2+][O-] ([1,2] shift of a group)

19
reactant, positions in Å
C 0.40 -1.53 1.02
C -0.14 -0.57 -0.01
C -0.52 -1.23 -1.30
O -1.01 -0.26 -2.21
C -0.97 0.60 0.47
C 0.42 0.81 -0.07
O 1.45 1.11 0.83
N 1.41 2.49 1.21
H 1.27 -2.06 0.63
H 0.70 -1.01 1.92
H -0.37 -2.27 1.28
H 0.36 -1.74 -1.71
H -1.29 -1.99 -1.10
H -1.24 -0.70 -3.03
H -1.80 0.93 -0.14
H -1.09 0.69 1.54
H 0.52 1.28 -1.04
H 0.45 2.66 1.50
H 1.54 3.02 0.35

19
transition state, 68.7 kcal/mol above the reactant
C 0.24 -1.77 0.83
C -0.11 -0.75 -0.23
C -0.60 -1.38 -1.52
O -0.95 -0.36 -2.44
C -0.74 0.56 0.24
C 0.64 0.50 -0.30
O 2.16 2.34 1.65
N 1.10 3.05 1.72
H 1.04 -2.42 0.48
H 0.59 -1.27 1.73
H -0.62 -2.39 1.08
H 0.20 -2.02 -1.92
H -1.47 -2.02 -1.30
H -1.24 -0.78 -3.25
H -1.50 1.02 -0.38
H -0.88 0.65 1.31
H 1.07 1.02 -1.14
H 0.71 3.22 2.64
H 0.48 3.05 0.92

19
product, +14.4 kcal/mol relative to the reactant
C 0.57 -1.42 0.75
C -0.22 -0.38 -0.02
C -0.80 -0.91 -1.30
O -1.43 0.13 -2.02
C -0.99 0.67 0.73
C 0.23 1.05 -0.03
O 1.42 1.18 2.08
N 1.43 1.47 0.74
H 1.38 -1.81 0.14
H 0.98 -0.98 1.66
H -0.08 -2.25 1.01
H -0.01 -1.37 -1.89
H -1.53 -1.70 -1.05
H -1.92 -0.25 -2.75
H -1.94 1.00 0.33
H -0.86 0.68 1.81
H 0.12 1.61 -0.95
H 1.53 2.48 0.61
H 2.24 1.03 0.30

Changing bonds at start, saddle and product (Å; atoms numbered as listed): C6-O7 1.40, 3.08, 2.43; C6-N8 2.33, 3.29, 1.49


O=C1CP1Br → C=C1OP1Br ([1,3] shift of a group)

7
reactant, positions in Å
O 1.76 1.03 0.23
C 0.63 0.64 0.16
C -0.33 -0.29 0.74
P -0.96 0.63 -0.82
Br -0.22 -0.75 -2.40
H -0.12 -1.35 0.70
H -0.86 0.05 1.62

7
transition state, 35.1 kcal/mol above the reactant
O 1.43 0.60 -0.29
C 0.27 0.26 0.08
C -0.14 -0.43 1.20
P -0.85 0.93 -1.16
Br -0.20 -0.15 -2.95
H 0.57 -0.86 1.89
H -1.19 -0.39 1.47

7
product, -3.4 kcal/mol relative to the reactant
O 1.03 1.02 -0.33
C -0.01 0.27 0.19
C -0.12 -0.57 1.20
P -0.41 1.25 -1.20
Br -0.28 -0.20 -2.87
H 0.74 -0.79 1.83
H -1.07 -1.03 1.41

Bond lengths, start to saddle to product (Å; atoms in order): C3-P4 1.91, 2.82, 3.03; O1-P4 2.93, 2.46, 1.70